Calculated reactions, lowest barriers found (electronic energies, gas phase; relative to separate molecules; products apart, ions in contact; closed-shell steps only)

reaction, barrier, reaction energy (kJ/mol)
CNON(C)/C(Cl)=C/SC -> C/N=C(Cl)\C=[S+]\C.CN[O-] | 34 ± 9 | 7 ± 9
N#C[C@@H]1OC[C@H](Cl)C1=N -> N#CC(Cl)COC=C=N | 232 ± 3 | 138 ± 3
N#C[C@@H]1OC[C@H](Cl)C1=N -> N=C=CC(=N)C(Cl)C=O | 328 ± 3 | 65 ± 3
N#C[C@@H]1OC[C@H](Cl)C1=N -> N#CC1OCC(Cl)=C1N | 329 ± 3 | -8 ± 3
N#C[C@@H]1OC[C@H](Cl)C1=N -> C=C(Cl)C(=N)C(O)C#N | 341 ± 3 | 32 ± 3
N#C[C@@H]1OC[C@H](Cl)C1=N -> N#CCOCC(Cl)C#N | 400 ± 3 | 16 ± 3
CC(=O)C1(C)CC1 -> C=C(O)C1(C)CC1 | 281 ± 1 | 52 ± 1
CC(=O)C1(C)CC1 -> C=C=O.CC1CC1 | 370 ± 1 | 134 ± 1
O=C1SCO[C@@H]2ONC[C@@H]12 -> O=C(SCO)C1=CONC1 | 229 ± 3 | -9 ± 3
O=C1SCO[C@@H]2ONC[C@@H]12 -> O=C=C1CNOC1OCS | 263 ± 3 | 75 ± 3
O=C1SCO[C@@H]2ONC[C@@H]12 -> O=C[C@@H]1CNO[C@H]1OC=S | 308 ± 3 | 29 ± 3
O=C1SCO[C@@H]2ONC[C@@H]12 -> OC1=C2CNOC2OCS1 | 356 ± 3 | 38 ± 3
CCSC[SiH2]C -> C=C.C[SiH2]CS | 286 ± 2 | 106 ± 2
CCSC[SiH2]C -> CC[SiH2]SCC | 325 ± 2 | -55 ± 2
CCSC[SiH2]C -> C[SiH]1CCSC1.[H][H] | 335 ± 2 | 42 ± 2
CCSC[SiH2]C -> C[SiH2]CCSC | 355 ± 2 | 6 ± 2
CCSC[SiH2]C -> C[SiH2]C(C)SC | 407 ± 2 | 4 ± 2
ClC1CCCO1.FC1=NCSC1 -> Cl.FC1=N[C@@H]([C@@H]2CCCO2)SC1 | 224 ± 4 | -25 ± 4
ClC1CCCO1.FC1=NCSC1 -> F[C@@]1([C@H]2CO[C@H](Cl)C2)CSCN1 | 358 ± 4 | -76 ± 4
ClC1CCCO1.FC1=NCSC1 -> F[C@@]1([C@H]2CCO[C@@H]2Cl)CSCN1 | 368 ± 4 | -80 ± 4
CCC1=CC(O)ON1 -> CCC(=N)CC(=O)O | 181 ± 9 | -227 ± 2
CO[C@@]1(C#CN)C[C@H]1N(O)S -> CO[C@@]1(C#CN)C[C@H]1N=S.O | 170 ± 3 | -61 ± 9
CO[C@@]1(C#CN)C[C@H]1N(O)S -> CO[C@@]1(C#CN)C[C@H]1N=O.S | 194 ± 9 | 39 ± 3
CO[C@@]1(C#CN)C[C@H]1N(O)S -> C=O.NC=C=C1CC1N(O)S | 234 ± 3 | 69 ± 3
CCC/C=C/P.CN1OC1(N)Cl -> CCC/C=C/PNC.NC(=O)Cl | 73 ± 4 | -309 ± 4
CCC/C=C/P.CN1OC1(N)Cl -> CCCC[C@@H](P)N[C@@]1(Cl)ON1C | 275 ± 4 | -57 ± 4
CCC/C=C/P.CN1OC1(N)Cl -> CCCC[C@@H](P)N[C@]1(Cl)ON1C | 283 ± 4 | -65 ± 4
C=COC(N)=S.CC(=O)C(O)Cl -> C/C(OCCOC(N)=S)=C(\O)Cl | 235 ± 4 | 10 ± 4
CC[C@@]1(C)O[C@@H]1Br -> CCC(C)(Br)C=O | 137 ± 2 | -83 ± 2
CC[C@@]1(C)O[C@@H]1Br -> C/C=C(/C)C(O)Br | 229 ± 2 | -47 ± 2
C[C@@H]1[C@@H]2[C@@H]([C@H](O)F)N21 -> C/C=N/C=C/C(O)F | 149 ± 2 | -123 ± 2
C[C@@H]1[C@@H]2[C@@H]([C@H](O)F)N21 -> C[C@@H]1[C@@H]2[C@@H](C=O)N21.F | 196 ± 2 | 48 ± 2